Computed reactant, transition state and product (gas phase, no zero-point energy; from a machine-learned potential, ±2 kJ/mol)

B[C@]1(P(C)N)CO[C@@H]1COC → BOC(COC)C(=C)P(C)N

26
reactant, positions in Å
B -1.30 -1.28 -0.14
C 0.19 -0.92 -0.19
P 0.43 -0.15 -1.90
C -1.13 0.79 -2.10
N 0.17 -1.41 -3.00
C 1.28 -1.97 0.09
O 1.74 -1.23 1.25
C 0.88 -0.11 0.93
C 0.06 0.32 2.12
O -0.70 1.47 1.80
C -0.01 2.66 2.09
H -1.69 -2.23 -0.75
H -2.09 -0.60 0.42
H -1.25 1.47 -1.26
H -1.05 1.37 -3.02
H -2.01 0.16 -2.18
H -0.62 -2.03 -2.88
H 0.99 -1.90 -3.31
H 0.94 -2.97 0.36
H 2.07 -2.04 -0.67
H 1.48 0.73 0.56
H -0.64 -0.47 2.39
H 0.72 0.50 2.97
H -0.64 3.49 1.76
H 0.95 2.72 1.56
H 0.17 2.76 3.16

26
transition state, 159 kJ/mol above the reactant
B -0.71 -1.84 0.54
C 0.32 -0.75 -0.31
P -0.03 0.13 -1.88
C -1.75 0.63 -1.55
N -0.29 -1.16 -2.95
C 1.29 -1.82 -0.21
O 0.49 -1.62 1.58
C 0.65 -0.23 1.10
C -0.25 0.76 1.80
O -0.26 2.00 1.12
C 0.94 2.74 1.25
H -0.79 -2.98 0.17
H -1.76 -1.36 0.88
H -1.76 1.33 -0.72
H -2.14 1.12 -2.44
H -2.37 -0.24 -1.30
H -0.81 -1.96 -2.64
H 0.47 -1.40 -3.56
H 1.18 -2.72 -0.80
H 2.26 -1.69 0.26
H 1.70 0.06 1.23
H -1.28 0.41 1.81
H 0.09 0.89 2.83
H 0.75 3.73 0.85
H 1.76 2.29 0.69
H 1.23 2.82 2.30

26
product, -164 kJ/mol relative to the reactant
B -0.45 -2.25 2.23
C 0.39 -0.83 -0.43
P 0.41 0.53 -1.70
C -1.40 0.77 -1.90
N 0.66 -0.26 -3.19
C 0.41 -2.11 -0.78
O 0.63 -1.50 1.91
C 0.55 -0.40 1.01
C -0.51 0.59 1.50
O -0.43 1.84 0.85
C 0.66 2.64 1.27
H -0.25 -3.16 2.97
H -1.53 -2.01 1.78
H -1.82 1.19 -0.98
H -1.56 1.47 -2.71
H -1.89 -0.17 -2.13
H 0.08 -1.05 -3.43
H 1.62 -0.43 -3.43
H 0.37 -2.41 -1.82
H 0.51 -2.91 -0.06
H 1.52 0.09 1.09
H -1.51 0.21 1.31
H -0.38 0.71 2.59
H 0.51 3.63 0.85
H 1.61 2.25 0.90
H 0.70 2.70 2.36

Bond lengths, start to saddle to product (Å; atoms in order): B1-C2 1.53, 1.72, 3.13; C6-O7 1.44, 1.98, 2.77; B1-O7 3.34, 1.60, 1.35


CO/C=N/O → CN(O)C=O ([1,3] shift of a group)

10
reactant, positions in Å
C -0.25 1.57 -0.44
O 0.54 1.05 0.63
C 0.56 -0.28 0.73
N -0.06 -1.03 -0.09
O 0.16 -2.38 0.27
H -0.16 2.65 -0.37
H -1.28 1.26 -0.33
H 0.13 1.21 -1.39
H 1.15 -0.65 1.56
H -0.35 -2.85 -0.39

10
transition state, 248 kJ/mol above the reactant
C -0.64 1.17 -0.66
O 0.58 1.21 1.00
C 0.73 -0.05 1.01
N 0.20 -0.68 0.01
O 0.14 -2.08 0.09
H -0.12 2.10 -0.81
H -1.51 1.23 -0.01
H -0.78 0.59 -1.55
H 1.28 -0.56 1.79
H 0.56 -2.37 -0.72

10
product, -49 kJ/mol relative to the reactant
C -0.73 0.55 -0.73
O 1.07 1.55 1.21
C 0.95 0.36 1.04
N 0.28 -0.19 -0.02
O -0.06 -1.54 0.18
H -0.44 1.60 -0.70
H -1.70 0.43 -0.26
H -0.78 0.21 -1.76
H 1.40 -0.41 1.68
H 0.46 -2.02 -0.47

Bond lengths, start to saddle to product (Å; atoms in order): C1-O2 1.43, 2.06, 2.83; C1-N4 2.63, 2.14, 1.45